Computed reactions and their energies (gas phase, electronic energies; machine-learned potential)

reactant: C#CC(C=O)N(S)C(C)C
product: C#CC(C=[OH+])N([S-])C(C)C
reaction energy: 35.3 ± 2.1 kcal/mol

reactant: C#CC(C=O)N(S)C(C)C
product: CC(C)N(S)C1=C=COC1
reaction energy: 12.4 ± 0.7 kcal/mol

reactant: C#CC(C=O)N(S)C(C)C
product: C#C/C(=C\O)N(S)C(C)C
reaction energy: -0.2 ± 0.7 kcal/mol